Partners for NCc1ccc(C(F)(F)F)cc1: lowest computed barriers found (electronic energies, gas phase; relative to separate molecules; products in contact; closed-shell steps only)

- ozone → NC(OOO)c1ccc(C(F)(F)F)cc1 (barrier 54 ± 9 kJ/mol, reaction energy -215 ± 4 kJ/mol)
- phosphaethene → NC[C@@]12C=C[C@@](C(F)(F)F)(C=C1)CP2 (barrier 78 ± 4 kJ/mol, reaction energy -40 ± 4 kJ/mol)
- hydrogen bromide → NC[C@@]1(Br)C=C[C@@H](C(F)(F)F)C=C1 (barrier 157 ± 4 kJ/mol, reaction energy 44 ± 4 kJ/mol)
- pyrrole → NCC1=C[C@H]2C(C(F)(F)F)=C[C@@H]1[C@@H]1C=CN[C@@H]12 (barrier 179 ± 5 kJ/mol, reaction energy 79 ± 5 kJ/mol)
- hydroxyborane → NCC1=CCC(C(F)(F)F)=CC1BO (barrier 186 ± 4 kJ/mol, reaction energy -9 ± 4 kJ/mol)
- nitrone → C=[N+](C)NCc1ccc(C(F)(F)F)cc1.[OH-] (barrier 271 ± 5 kJ/mol, reaction energy 157 ± 5 kJ/mol)